Hydrogen shift, calculated barrier and reaction energy (gas phase, no zero-point energy; closed-shell steps only; from a machine-learned potential)

barrier, reaction energy in kcal/mol
CC1=C(N)NCCC1=O → CC1=C(N)[NH2+]CC=C1[O-]: 69.9 ± 0.6, 58.4 ± 0.6
S=C1CCC2=C1C(Br)=[O+][BH2-]O2 → S=C1CCC2OBOC(Br)=C12: 28.1 ± 0.8, -22.2 ± 0.8
C=C1NNC(Cl)=C1O → C=C1[N-][NH+]=C(Cl)C1O: 64.3 ± 0.7, 15.5 ± 0.6
CC1(C)NCCC1=C=S → CC1(C)[NH2+]CC=C1[C-]=S: 70.3 ± 0.6, 59.8 ± 2.1
C[SiH](C)C1=NNCO1 → C[SiH](C)C1[N-][NH+]=CO1: 64.9 ± 0.6, 34.7 ± 0.6
BC1CC(=O)N(N=C=S)C1 → [BH2-]=C1CC(=O)[NH+](N=C=S)C1: 62.4 ± 0.7, 49.6 ± 0.7